Lowest calculated barriers found (gas phase, electronic energies; closed-shell steps only; from a machine-learned potential)

product, barrier, reaction energy (kcal/mol)

CC1=CCO[C@@]2(C)C[C@@H]12
CC1=CCC(C)OC=C1	64.7 ± 0.4	-12.6 ± 0.4
C=C1OCC=C(C)C1C	74.2 ± 2.0	-8.0 ± 0.4
C=C1CC1/C(C)=C\CO	74.7 ± 0.4	25.6 ± 0.4